Easiest reactions found, calculated (gas phase, no zero-point energy; products apart, ions in contact; closed-shell steps only)

reaction, barrier, reaction energy (kcal/mol)
CO/C(=C/N)N(C)SC>>C/N=C(/C=[NH2+])OC.C[S-]  26.7 ± 2.1  20.6 ± 0.6
CO/C(=C/N)N(C)SC>>C/N=C(/CN)OC.C=S  31.4 ± 0.7  10.3 ± 0.7
CO/C(=C/N)N(C)SC>>C=S.CN/C(=C\N)OC  57.8 ± 0.6  16.7 ± 0.6
CN(/C=C/P(C)C)CCN>>CN1CCNC1CP(C)C  57.9 ± 0.7  -6.7 ± 0.7
CN(/C=C/P(C)C)CCN>>[CH2-]/[N+](=C\CP(C)C)CCN  70.8 ± 0.7  31.5 ± 0.7
CN(/C=C/P(C)C)CCN>>C=N.CN(C)/C=C/P(C)C  76.6 ± 2.1  23.6 ± 0.7
CN(/C=C/P(C)C)CCN>>C=CN.CN/C=C/P(C)C  83.8 ± 0.7  17.1 ± 0.7